Calculated start, saddle point and product (gas phase, electronic energies; machine-learned potential, ±0.6 kcal/mol)

CCP(C)CC(C)S → C=CCP(C)CC.S (loss of hydrogen sulfide)

23
reactant, positions in Å
C -0.4 2.4 1.8
C -0.8 2.1 0.3
P -1.2 0.3 0.0
C -1.5 0.4 -1.8
C 0.6 -0.3 0.0
C 0.7 -1.8 -0.2
C 2.1 -2.3 -0.4
S -0.0 -2.8 1.1
H -1.2 2.0 2.5
H -0.3 3.5 1.9
H 0.5 2.0 2.0
H -0.1 2.4 -0.4
H -1.7 2.6 0.1
H -1.6 -0.7 -2.2
H -2.4 0.9 -2.0
H -0.7 0.8 -2.3
H 1.1 0.2 -0.7
H 1.0 -0.1 1.0
H 0.1 -2.1 -1.1
H 2.6 -1.7 -1.2
H 2.7 -2.0 0.5
H 2.2 -3.3 -0.6
H -1.2 -2.2 1.2

23
transition state, 66.2 kcal/mol above the reactant
C -0.1 2.6 1.7
C -0.7 2.2 0.4
P -0.9 0.4 0.2
C -1.4 0.3 -1.5
C 0.9 -0.1 0.0
C 1.1 -1.3 -0.7
C 1.8 -2.4 -0.3
S -0.8 -3.0 0.3
H -0.8 2.3 2.5
H -0.0 3.7 1.8
H 0.9 2.2 1.9
H -0.1 2.6 -0.5
H -1.7 2.7 0.2
H -1.6 -0.7 -1.9
H -2.4 0.9 -1.6
H -0.7 0.8 -2.2
H 1.3 0.7 -0.5
H 1.3 -0.2 1.0
H 0.7 -1.4 -1.7
H 2.3 -3.1 -1.0
H 2.5 -2.3 0.6
H 0.9 -3.1 0.2
H -1.9 -3.7 0.8

23
product, 19.5 kcal/mol relative to the reactant
C 0.2 2.6 1.7
C -0.5 2.2 0.4
P -0.6 0.4 0.2
C -1.3 0.4 -1.5
C 1.1 0.0 -0.2
C 1.3 -1.4 -0.7
C 1.9 -2.3 0.0
S -2.2 -3.1 0.3
H -0.3 2.2 2.6
H 0.2 3.7 1.8
H 1.2 2.3 1.7
H 0.0 2.7 -0.5
H -1.5 2.6 0.4
H -1.4 -0.7 -1.9
H -2.4 0.7 -1.5
H -0.8 1.0 -2.2
H 1.5 0.8 -1.0
H 1.7 0.2 0.7
H 0.9 -1.6 -1.7
H 2.0 -3.3 -0.4
H 2.3 -2.1 1.0
H -0.9 -2.8 0.4
H -2.0 -4.3 -0.1

Changing bonds at start, saddle and product (Å; atoms numbered as listed): C6–S8 1.82, 2.77, 4.04; C7–H22 1.09, 1.24, 2.87; S8–H22 2.84, 1.78, 1.34